Easiest reactions found, calculated (gas phase, no zero-point energy; reactants and products apart; closed-shell steps only)

C#CN1C(=O)C1C

| product | barrier (kcal/mol) | reaction energy (kcal/mol) |
|---|---|---|
| C#C/N=C/C.[C-]#[O+] | 20.4 ± 0.5 | -19.7 ± 0.5 |
| C=C=NC(=O)C=C | 22.1 ± 0.5 | -38.1 ± 0.5 |
| C#C/N=C(\C)C=O | 48.4 ± 0.5 | -22.9 ± 0.5 |

---

C=C(C=O)/C(S)=C/C

| product | barrier (kcal/mol) | reaction energy (kcal/mol) |
|---|---|---|
| CC1CC(C=O)=C1S | 37.0 ± 0.6 | 2.4 ± 0.6 |
| C=C(C=O)C(=S)CC | 51.2 ± 0.6 | -1.0 ± 0.6 |

---

CC1=NC[C@H]2CNC[C@@H]12

| product | barrier (kcal/mol) | reaction energy (kcal/mol) |
|---|---|---|
| C=NCC1C=C(C)NC1 | 57.1 ± 0.6 | 21.2 ± 0.6 |
| C=C1NC[C@H]2CNC[C@@H]12 | 71.2 ± 0.6 | 9.1 ± 0.6 |
| C=NC(C)C1=CCNC1 | 94.8 ± 0.6 | 27.7 ± 0.6 |
| C[C@@]12NC[C@H]3CN1C[C@H]32 | 98.9 ± 0.6 | 29.2 ± 0.6 |
| C=NCC1CN=C(C)C1 | 101.6 ± 0.6 | 13.9 ± 0.6 |
| C=NCC1CCN=C1C | 105.4 ± 0.6 | 14.5 ± 0.6 |
| C=C=NCC1CCNC1 | 105.5 ± 0.7 | 32.8 ± 0.6 |

---

CC(=S)[C@]1(F)C[C@H](S)O1

| product | barrier (kcal/mol) | reaction energy (kcal/mol) |
|---|---|---|
| C[C@]1(S)S[C@H]2C[C@]1(F)O2 | 40.9 ± 0.6 | -2.0 ± 0.6 |
| CC(=S)C(O)(F)CC=S | 43.4 ± 0.6 | -8.3 ± 0.6 |
| C=CS.CC(=S)C(=O)F | 44.6 ± 0.7 | 3.9 ± 0.6 |
| C[C@@]1(S)S[C@]1(F)CC=O | 50.2 ± 0.6 | -8.7 ± 0.6 |
| CC(=S)C1=CC(S)O1.F | 56.6 ± 0.6 | 23.8 ± 0.6 |
| CC(=S)C(C)(F)OC=S | 73.4 ± 0.6 | -4.3 ± 0.6 |

---

C#CC(C)=C=C=NN

| product | barrier (kcal/mol) | reaction energy (kcal/mol) |
|---|---|---|
| CC1=C=CN(N)C#C1 | 44.4 ± 0.6 | 23.4 ± 0.6 |
| CC1=C(C#N)C/1=C\N | 51.6 ± 0.7 | -34.6 ± 0.6 |

---

C=NC(=S)C(C)=C=CC

| product | barrier (kcal/mol) | reaction energy (kcal/mol) |
|---|---|---|
| CC#CC(C)CN=C=S | 27.9 ± 0.6 | -15.5 ± 0.6 |
| C#[N+]/C([S-])=C(C)\C=C/C | 45.0 ± 0.6 | 25.0 ± 0.6 |
| CC#CC1(C)C(=S)N1C | 52.9 ± 0.6 | 18.9 ± 0.6 |
| C#C/C(C)=C(/N=C)SC | 76.3 ± 0.6 | 11.1 ± 0.6 |

---

[BH3-][O+](C)O

| product | barrier (kcal/mol) | reaction energy (kcal/mol) |
|---|---|---|
| C[O+]1[BH2-]O1.[H][H] | 43.3 ± 0.3 | -1.7 ± 0.3 |

---

C=C(F)C(/C=C/N)=N\OCC

| product | barrier (kcal/mol) | reaction energy (kcal/mol) |
|---|---|---|
| CCC/C(F)=C(/C=C/N)N=O | 63.8 ± 0.8 | 2.0 ± 0.8 |
| C=C(F)/C(CC=N)=N\OCC | 65.3 ± 0.8 | 1.8 ± 0.8 |
| C=C.C=C(F)C(/C=C/N)N=O | 66.4 ± 0.8 | 38.8 ± 0.8 |
| CCO/N=C1/[C@H](C=N)[C@]1(C)F | 70.5 ± 0.8 | 23.6 ± 0.8 |

---

BC(=C)CC(=S)Cl

| product | barrier (kcal/mol) | reaction energy (kcal/mol) |
|---|---|---|
| BC1(CCl)CC1=S | 45.8 ± 0.5 | 15.1 ± 0.5 |

---

ON1CC(Br)=NS1

| product | barrier (kcal/mol) | reaction energy (kcal/mol) |
|---|---|---|
| Brc1cnsn1.O | 37.7 ± 0.5 | -48.7 ± 0.5 |
| [O-]N1CC(Br)N=[S+]1 | 54.2 ± 0.5 | 22.8 ± 0.6 |
| C=C(Br)N=S=NO | 57.1 ± 0.5 | 21.4 ± 0.5 |
| O=NC/C(Br)=N\S | 58.8 ± 0.6 | 19.4 ± 0.5 |
| OC1NSN=C1Br | 69.3 ± 0.6 | -33.0 ± 0.5 |

---

CN=C=C(C)NSN

| product | barrier (kcal/mol) | reaction energy (kcal/mol) |
|---|---|---|
| C/N=C/C(C)=N.N=S | 37.2 ± 0.6 | 18.2 ± 2.1 |
| CN[C]/C(C)=N/SN | 41.8 ± 0.6 | 16.7 ± 0.6 |
| C/N=C/C(C)=N/SN | 50.9 ± 0.6 | -21.0 ± 0.6 |
| CN=C=C(C)N=S.N | 52.4 ± 0.6 | 20.6 ± 2.1 |

---

C=NOCC=S.S=C1C[C@H]2O[C@@H]12

| product | barrier (kcal/mol) | reaction energy (kcal/mol) |
|---|---|---|
| CN(OCC=S)SC1=C[C@H]2O[C@@H]12 | 42.3 ± 0.9 | 13.2 ± 0.8 |